Calculated barriers (electronic energies, gas phase; machine-learned potential)

reaction, barrier (kJ/mol)
CC1(C)SC1C(=O)P -> CC1(C)SC1C(O)=P | 202 ± 2
CC1(C)SC1C(=O)P -> CC(C)=C(S)C(=O)P | 225 ± 9
CC1(C)SC1C(=O)P -> C=C(C)C(S)C(=O)P | 236 ± 2
CC1(C)SC1C(=O)P -> CC1(C)S[C@H]1[C@H]1OP1 | 265 ± 9
CC1(C)SC1C(=O)P -> CC1(C)S/C1=C(/O)P | 281 ± 2
CC1(C)SC1C(=O)P -> CC1(C)CS1.O=C=P | 304 ± 2
CC#CC(C)(O)O -> CC#CC(C)=O.O | 186 ± 1
CC#CC(C)(O)O -> CC(O)=C=C(C)O | 252 ± 1
CC#CC(C)(O)O -> C#CC.CC(=O)O | 263 ± 1
CC#CC(C)(O)O -> C=C=C=C(C)O.O | 283 ± 1
CC#CC(C)(O)O -> C=C(O)C#CC.O | 286 ± 1
CC#CC(C)(O)O -> C.CC#CC(=O)O | 362 ± 1
CSCC(O)(O)C(C)(C)C -> CSCC(=O)C(C)(C)C.O | 195 ± 3
CSCC(O)(O)C(C)(C)C -> CS/C=C(\O)C(C)(C)C.O | 291 ± 3
CSCC(O)(O)C(C)(C)C -> CC(C)(C)C(=O)O.CSC | 328 ± 3
CSCC(O)(O)C(C)(C)C -> CC(C)C.CSCC(=O)O | 353 ± 3
CSCC(O)(O)C(C)(C)C -> CC(C)C.CSC=C(O)O | 437 ± 3